[R]C(=O)C=CCO: computed barriers against R (gas phase, electronic energies; lowest routes found; from a machine-learned potential, ±1.7 kJ/mol)

R = carboxy: O=C(O)C(=O)/C=C\CO → O=C(O)C1(O)C=CCO1

| R | barrier relative to R = H (kJ/mol) | reaction energy (kJ/mol) |
|---|---|---|
| silyl | -7 | -23 |
| ethyl | +2 | -12 |
| H | 0 | -24 |
| chloro | +19 | -2 |
| methoxycarbonyl | +1 | -34 |
| carboxy | -1 | -35 |
| aminomethyl | +2 | -25 |
| methyl | +2 | -15 |
(R = H: 163 kJ/mol)